[1,2] hydrogen shift, calculated (gas phase, electronic energies; closed-shell steps only)

(barrier; kJ/mol)
N#C[c-]1[nH+]nc(=N)nc1Cl>>N#CC1N=NC(=N)N=C1Cl  252 ± 3
C/N=N\C=O>>C=[NH+]/N=C\[O-]  221 ± 1
OC1(Cl)[CH-]C=C2[SH+]C21>>O[C@]1(Cl)C=C[C@@H]2S[C@@H]21  35 ± 2
O=C(Cl)N=C=C=C=CS>>O=C(Cl)[N+]#CC#CC[S-]  192 ± 3
O=C=C1NB1CF>>[O+]#CC1N=[B-]1CF  182 ± 2
CON1CC=C(C)C1=O>>CO[N+]1=CCC(C)=C1[O-]  211 ± 3
CC1=[C-][NH+]=C(C#N)C1>>CC1=CC(C#N)N[C]1  84 ± 2
C=CC(O)C#CSCC>>C=C/C(O)=C\[C]SCC  234 ± 3
CCC1N=CC/C1=C/Br>>CC[C-]1[NH+]=CC/C1=C/Br  303 ± 3
C/C=C\C/C(C/N=C/C)=N/C>>C/C=C\C/C([CH-]/[NH+]=C/C)=N/C  303 ± 3
CC1=[C-][NH+]=C(C#N)C1>>CC1=CN=C(C#N)C1  170 ± 2
C[C@]1(CN)C[C@H](N)N=N1>>CC1(CN)CC(N)=[NH+][N-]1  273 ± 3